Easiest reactions found, calculated (gas phase, no zero-point energy; products apart; closed-shell steps only)

# O=C(O)C[C@H]1C[C@@H]1c1ccccc1

| product | barrier (kcal/mol) | reaction energy (kcal/mol) | kind |
|---|---|---|---|
| C[C@H]1C[C@@H]1c1ccccc1.O=C=O | 76.5 ± 0.5 | -5.1 ± 0.5 | loss of carbon dioxide |

# CC1(C)NC1(C)O

| product | barrier (kcal/mol) | reaction energy (kcal/mol) | kind |
|---|---|---|---|
| CC(=O)C(C)(C)N | 43.8 ± 0.5 | -20.2 ± 0.5 |  |
| C/C(O)=[NH+]\[C-](C)C | 47.4 ± 0.5 | 31.6 ± 0.5 | ring opening |
| C=C(C)C(C)(N)O | 62.6 ± 0.5 | -8.9 ± 0.5 |  |
| C=C(O)C(C)(C)N | 64.1 ± 0.5 | -10.8 ± 0.5 |  |
| CC1=NC1(C)C.O | 65.0 ± 0.5 | 19.2 ± 0.5 | loss of water |
| C=C1NC1(C)C.O | 76.4 ± 0.5 | 26.1 ± 0.5 | loss of water |

# COC(=O)C(N)CB(O)O

| product | barrier (kcal/mol) | reaction energy (kcal/mol) | kind |
|---|---|---|---|
| CO[C@]1(O)OB(O)C[C@H]1N | 46.9 ± 0.7 | 11.5 ± 0.7 |  |
| CO.NC1CB(O)OC1=O | 51.3 ± 0.7 | 18.2 ± 0.7 | loss of methanol |
| COC=O.N=CCB(O)O | 84.7 ± 0.7 | 19.3 ± 0.7 |  |
| CO.NC(=C=O)CB(O)O | 86.6 ± 0.7 | 47.7 ± 0.7 | loss of methanol |
| CB(O)O.COC(=O)C=N | 108.7 ± 0.7 | 23.2 ± 0.7 |  |

# CC(=O)N[C@H]1C[C@H]1C(C)=O

| product | barrier (kcal/mol) | reaction energy (kcal/mol) | kind |
|---|---|---|---|
| CC(=O)/N=C/C/C=C(/C)O | 20.5 ± 0.7 | 7.8 ± 0.7 |  |
| CC(=O)[C@@H]1C[C@@H]1/N=C(\C)O | 48.4 ± 0.7 | 15.4 ± 0.7 | [1,3] hydrogen shift |
| C=C(CNC(C)=O)C(C)=O | 69.3 ± 2.1 | -6.3 ± 0.7 |  |
| C.CC(=O)N1C(=O)[C@@H]2C[C@@H]21 | 92.2 ± 0.7 | 25.2 ± 0.7 | loss of methane |

# [BH3-][OH+]OCc1ccco1

| product | barrier (kcal/mol) | reaction energy (kcal/mol) | kind |
|---|---|---|---|
| BO.OCc1ccco1 | 15.8 ± 2.1 | -95.5 ± 0.6 |  |

# CC(=O)C(N)CS

| product | barrier (kcal/mol) | reaction energy (kcal/mol) | kind |
|---|---|---|---|
| C[C@]1(O)SC[C@H]1N | 43.5 ± 0.5 | 5.9 ± 0.5 |  |
| CC(=O)/C=C/S.N | 62.1 ± 0.5 | 13.2 ± 0.5 | loss of ammonia |
| C[C@]1(O)N[C@H]1CS | 63.1 ± 0.5 | 20.4 ± 0.5 |  |
| CC=O.NC1CS1 | 66.8 ± 0.5 | 25.7 ± 0.5 | loss of acetaldehyde |
| C/C(O)=C(\N)CS | 73.9 ± 0.5 | 10.4 ± 0.5 | [1,3] hydrogen shift |
| C=C(O)C(N)CS | 74.1 ± 0.5 | 8.8 ± 0.5 | [1,3] hydrogen shift |
| CC=O.N=CCS | 98.4 ± 2.1 | 25.5 ± 0.5 | loss of acetaldehyde |